Computed reactions, easiest found (electronic energies, gas phase; relative to separate molecules; products in contact)

N1S[C@H]2S[C@@H]12.N=NC1=CCN1
- C1=C([N-][NH2+][C@]23NS[C@H]2S3)NC1: energy change 57 ± 3 kJ/mol   barrier 178 ± 3 kJ/mol  (addition)
- [NH+]1=C2SC2S1.[NH-]/N=C1\CCN1: energy change 153 ± 9 kJ/mol   barrier 189 ± 9 kJ/mol  (hydrogen transfer between molecules)